Lowest calculated barriers found (electronic energies, gas phase; relative to separate molecules; products apart, ions in contact; closed-shell steps only; from a machine-learned potential)

reaction, barrier, reaction energy (kJ/mol)
C=C(Cl)/C(=C\S)OCC >> CCO/C(C=S)=C(/C)Cl  98 ± 3  -18 ± 3
C=C(Cl)/C(=C\S)OCC >> C=C=C(C=S)OCC.Cl  172 ± 3  116 ± 3
C=C(Cl)/C(=C\S)OCC >> C=C.C=C(Cl)C(=O)CS  203 ± 3  32 ± 3
C=C(Cl)/C(=C\S)OCC >> CC(Cl)=C=CS.CC=O  245 ± 3  75 ± 3
C=C1C(C)N1N.NSON=C=O >> C=C1C(C)[NH+]1N.[O-]C1=NOSN1  26 ± 4  10 ± 4
C=C=C1COC(C)C1=C=S >> C=C1C(=S)C2=C1COC2C  149 ± 3  4 ± 3
C=C=C1COC(C)C1=C=S >> CC1C#CSCC#CCO1  153 ± 3  111 ± 3
C=C=C1COC(C)C1=C=S >> C#CC1=C(C=S)C(C)OC1  193 ± 3  -26 ± 3
C=C=C1COC(C)C1=C=S >> C=C=C(CO)C(=C=S)C=C  298 ± 3  49 ± 3
C=C=C1COC(C)C1=C=S >> C=CC(=C)C(=C=S)C(C)=O  337 ± 3  -91 ± 3
C[C@@H]1C[C@@](C)(O)N[C@H]1SP >> CC(=O)C[C@@H](C)[C@@H](N)SP  160 ± 3  8 ± 3
C[C@@H]1C[C@@](C)(O)N[C@H]1SP >> CC1=N[C@@H](SP)[C@H](C)C1.O  219 ± 3  33 ± 3
C[C@@H]1C[C@@](C)(O)N[C@H]1SP >> C=C1C[C@@H](C)[C@H](SP)N1.O  223 ± 3  68 ± 3
C[C@@H]1C[C@@](C)(O)N[C@H]1SP >> CC(=O)NC(SP)C(C)C  325 ± 3  -41 ± 3
C[C@@H]1C[C@@](C)(O)N[C@H]1SP >> C.C[C@@H]1CC(=O)N[C@H]1SP  329 ± 3  -23 ± 3
N#CC1=NNCC1 >> N#CC1=CC[NH2+][N-]1  251 ± 2  159 ± 2
N#CC1=NNCC1 >> C/C=C(/C#N)N=N  339 ± 3  75 ± 2
N#CC1=NNCC1 >> C=CC(C#N)N=N  351 ± 2  109 ± 2
N#CC1=NNCC1 >> N#CC1CCN=N1  470 ± 9  22 ± 2
N#CC1=NNCC1 >> N=C=C1CCN=N1  472 ± 2  114 ± 2
CC1=C=C(F)CCC1(C)O[SiH3] >> C/C(C#CF)=C(/C)O[SiH3].C=C  231 ± 3  153 ± 3
CC1=C=C(F)CCC1(C)O[SiH3] >> C=C(CCC(F)C#CC)O[SiH3]  249 ± 9  -25 ± 3
CC1=C=C(F)CCC1(C)O[SiH3] >> CC1=C=C(F)CC=C1C.O[SiH3]  263 ± 3  58 ± 3
CC1=C=C(F)CCC1(C)O[SiH3] >> C=C1CCC(F)=C=C1C.O[SiH3]  274 ± 3  59 ± 3
CC1=C=C(F)CCC1(C)O[SiH3] >> CC1=C=C=CCC1(C)O[SiH3].F  342 ± 3  159 ± 3
CC1=C=C(F)CCC1(C)O[SiH3] >> CC1=C[C@@]2(F)CC[C@]1(O[SiH3])C2  370 ± 3  -183 ± 3
C/C=C/C(C)C(C)(C)C=O >> C/C=C\C(C)OC=C(C)C  209 ± 2  64 ± 2
C/C=C/C(C)C(C)(C)C=O >> C/C=C\CC.C=C(C)C=O  233 ± 2  91 ± 2
C/C=C/C(C)C(C)(C)C=O >> CC(C)=CO.CC=C=CC  291 ± 2  176 ± 2
C/C=C/C(C)C(C)(C)C=O >> C/C=C/C(C)=C(C)C.C=O  305 ± 2  113 ± 2
C/C=C/C(C)C(C)(C)C=O >> CC1=CO[C@@H](C)[C@@H](C)[C@@H]1C  369 ± 9  -35 ± 2
N#CN1C=NO1 >> N#C/N=C/N=O  65 ± 9  -126 ± 9
N#CN1C=NO1 >> N#CN1[C-]=[NH+]O1  285 ± 2  143 ± 2
Fc1ccc(C2=NNCC2)cc1 >> Fc1ccc([C-]2CCN=[NH+]2)cc1  275 ± 4  100 ± 4
Fc1ccc(C2=NNCC2)cc1 >> Fc1ccc(C2CCN=N2)cc1  465 ± 9  32 ± 4
C/C(N)=C/C(F)=C/[SiH3] >> CC(=N)/C=C(/F)C[SiH3]  119 ± 2  8 ± 2
S=C1CCC1(S)Br >> S[C@@]12CC[C@]1(Br)S2  135 ± 2  19 ± 2
S=C1CCC1(S)Br >> Br.S=C1CCC1=S  163 ± 2  67 ± 2
S=C1CCC1(S)Br >> Br.S=C1CC=C1S  182 ± 9  65 ± 2
S=C1CCC1(S)Br >> CCC1(Br)SC1=S  294 ± 2  -22 ± 2
S=C1CCC1(S)Br >> CCC(=S)C(=S)Br  299 ± 2  -21 ± 2
CC[C@@H]1O[C@H]1CF >> CCCC(=O)CF  254 ± 9  -97 ± 2
CC[C@@H]1O[C@H]1CF >> C/C=C/C(O)CF  255 ± 2  -44 ± 2
CC[C@@H]1O[C@H]1CF >> CCC(=O)CCF  256 ± 9  -110 ± 2
CC[C@@H]1O[C@H]1CF >> C/C=C\C(O)CF  271 ± 2  -37 ± 2
CC[C@@H]1O[C@H]1CF >> CCC(O)/C=C/F  274 ± 2  -43 ± 2
CC[C@@H]1O[C@H]1CF >> C=COC(F)CC  320 ± 2  -52 ± 2
CC[C@@H]1O[C@H]1CF >> C=CC.O=CCF  370 ± 2  33 ± 2